Lowest calculated barriers found (gas phase, electronic energies; products apart; from a machine-learned potential)

reaction, barrier, reaction energy (kcal/mol)
CSC(C=O)OC(C)=S>>CSC(C=O)SC(C)=O,32 ± 1,-14 ± 1
CSC(C=O)OC(C)=S>>CSC1=COC(C)(S)O1,38 ± 1,+5 ± 1
CSC(C=O)OC(C)=S>>C=C1O[C@H](SC)[C@@H](O)S1,44 ± 1,0 ± 1
CSC(C=O)OC(C)=S>>CC(=O)S.CSC=C=O,50 ± 2,+8 ± 1
CSC(C=O)OC(C)=S>>C=S.CC(=S)O/C=C/O,52 ± 1,+37 ± 1
CSC(C=O)OC(C)=S>>CSC(C)=S.O=CC=O,54 ± 1,+13 ± 1
CSC(C=O)OC(C)=S>>C=S.CC(=S)O/C=C\O,55 ± 1,+32 ± 1
C=CB(C)C(O)(O)O>>C=CB(C)C(=O)O.O,37 ± 1,-6 ± 1
C=CB(C)C(O)(O)O>>C.C=CB1OC1(O)O,52 ± 1,+7 ± 1
CO[C@]12CC[C@@]1(O)P2>>COC1(P)CCC1=O,40 ± 2,-14 ± 1
CO[C@]12CC[C@@]1(O)P2>>COC1=C(O)CCP1,52 ± 1,-31 ± 1
CO[C@]12CC[C@@]1(O)P2>>COC1=C(O)PCC1,54 ± 1,-28 ± 1
CO[C@]12CC[C@@]1(O)P2>>COC1(P)CC=C1O,56 ± 1,0 ± 1
CO[C@]12CC[C@@]1(O)P2>>CCC1(OC)PC1=O,79 ± 1,-5 ± 1